Calculated reactions, lowest barriers found (gas phase, electronic energies; reactants and products apart; closed-shell steps only; from a machine-learned potential)

**CCO[C@H](N)[C@@](C)(N)SC**
1. CCOC(N)C(C)=N.CS; ΔE = 85 ± 3 kJ/mol, barrier 215 ± 3 kJ/mol
2. CCO.CSC(C)(N)C=N; ΔE = 77 ± 3 kJ/mol, barrier 252 ± 3 kJ/mol
3. CCO[C@H](N)[C@](C)([S-])[NH2+]C; ΔE = 80 ± 3 kJ/mol, barrier 306 ± 3 kJ/mol
4. CCN[C@@](C)(SC)[C@@H](N)O; ΔE = 1 ± 3 kJ/mol, barrier 356 ± 3 kJ/mol
5. CCOC=N.CSC(C)N; ΔE = 62 ± 3 kJ/mol, barrier 433 ± 3 kJ/mol
**[NH2+]=C/C([O-])=C(\S)C(F)Br**
1. N=C/C(O)=C(\S)C(F)Br; ΔE = -61 ± 3 kJ/mol, barrier 10 ± 3 kJ/mol
2. N[C@H]1C(=O)[C@@]1(S)[C@@H](F)Br; ΔE = 55 ± 3 kJ/mol, barrier 72 ± 3 kJ/mol
**FCCC#CS**
1. FCCC=C=S; ΔE = -52 ± 2 kJ/mol, barrier 192 ± 2 kJ/mol
2. C=CC#CS.F; ΔE = 44 ± 2 kJ/mol, barrier 257 ± 2 kJ/mol
3. FC/C=C/[C]S; ΔE = 120 ± 2 kJ/mol, barrier 312 ± 2 kJ/mol
4. C=C=C(S)CF; ΔE = -1 ± 2 kJ/mol, barrier 332 ± 2 kJ/mol
5. FC(S)=C1CC1; ΔE = 21 ± 2 kJ/mol, barrier 341 ± 2 kJ/mol
**CSC1C(=O)OC([O-])=C1P(C)C**
1. CSC1(P(C)C)C=C([O-])OC1=O; ΔE = 23 ± 4 kJ/mol, barrier 242 ± 4 kJ/mol
**C=[N+]=C=C[O-].SN1CCC1Cl**
1. C/N=C(/C=O)C1(Cl)CCN1S; ΔE = -219 ± 3 kJ/mol, barrier 132 ± 9 kJ/mol
2. C/N=C(/C=O)[C@H]1CN(S)[C@H]1Cl; ΔE = -236 ± 3 kJ/mol, barrier 151 ± 3 kJ/mol
3. C=N[C@]1(C=O)C[C@H](Cl)N(S)C1; ΔE = -301 ± 3 kJ/mol, barrier 152 ± 3 kJ/mol
**CC(=O)N1CC=C1O**
1. C/C(O)=[N+]1\CC=C1[O-]; ΔE = 39 ± 2 kJ/mol, barrier 42 ± 2 kJ/mol
2. C=C/C(O)=N/C(C)=O; ΔE = -93 ± 2 kJ/mol, barrier 122 ± 2 kJ/mol
3. CC(=O)N1CCC1=O; ΔE = -117 ± 2 kJ/mol, barrier 263 ± 2 kJ/mol
4. CC(O)N1C=CC1=O; ΔE = 53 ± 2 kJ/mol, barrier 322 ± 2 kJ/mol